Lowest calculated barriers found (electronic energies, gas phase; products apart; closed-shell steps only)

{"reactant": "C[C@]1(S)O[C@@]1(F)Br", "reactions_kj_mol": [{"product": "Br.CC(=S)C(=O)F", "barrier": 48, "reaction_energy": -63, "error": 2, "type": "loss of hydrogen bromide"}, {"product": "CC(S)(Br)C(=O)F", "barrier": 78, "reaction_energy": -128, "error": 2}, {"product": "C=C(S)C(O)(F)Br", "barrier": 159, "reaction_energy": -58, "error": 2}]}


{"reactant": "C=C=C/C(=C/C)N/N=C/OC", "reactions_kj_mol": [{"product": "C=C1C=C(N/N=C/OC)C1C", "barrier": 130, "reaction_energy": -36, "error": 3, "type": "ring closure (ring of 4)"}, {"product": "C/C=C1/C=CCN1/N=C/OC", "barrier": 434, "reaction_energy": -115, "error": 4}]}


{"reactant": "C[Si](C)(C)c1cnco1", "reactions_kj_mol": [{"product": "[C-]#[N+]/C=C(\\O)[Si](C)(C)C", "barrier": 278, "reaction_energy": 126, "error": 3}, {"product": "C[Si](C)(C)C=C=NC=O", "barrier": 318, "reaction_energy": 89, "error": 3}, {"product": "C[Si]1(C)CC12C=NCO2", "barrier": 340, "reaction_energy": 191, "error": 3}, {"product": "C=[Si](C)C.c1cocn1", "barrier": 381, "reaction_energy": 241, "error": 3}, {"product": "C[Si](C)(C)c1[c-][nH+]co1", "barrier": 384, "reaction_energy": 203, "error": 3, "type": "[1,2] hydrogen shift"}, {"product": "CC1N=CC(=[Si](C)C)O1", "barrier": 416, "reaction_energy": 192, "error": 3, "type": "[1,5] shift of a group"}, {"product": "C[Si]1(C)CC2[N-]C=C1[OH+]2", "barrier": 526, "reaction_energy": 340, "error": 3}, {"product": "C[Si]1(C)CC=NC=CO1", "barrier": 542, "reaction_energy": -34, "error": 3}]}


{"reactant": "CC1(C)C[C@H]2O[C@H]2O1", "reactions_kj_mol": [{"product": "CC1(C)CC(=O)CO1", "barrier": 188, "reaction_energy": -81, "error": 1}, {"product": "CC1(C)C=CC(O)O1", "barrier": 256, "reaction_energy": -53, "error": 1}, {"product": "CC1(C)CC(C=O)O1", "barrier": 264, "reaction_energy": 9, "error": 2}, {"product": "C=C(C)C[C@H]1O[C@H]1O", "barrier": 271, "reaction_energy": 55, "error": 1}, {"product": "CC1(C)CCC(=O)O1", "barrier": 274, "reaction_energy": -167, "error": 8}, {"product": "C[C@@]12C[C@@H](O1)[C@H](O)C2", "barrier": 282, "reaction_energy": 21, "error": 1}]}